Lowest calculated barriers found (gas phase, electronic energies; reactants and products apart)

# COCCC=O.Cl
→ COCCC(O)Cl: activation energy 1.02 ± 0.02 eV, ΔE -0.57 ± 0.02 eV  (addition)
→ CCOC.O=CCl: activation energy 2.51 ± 0.02 eV, ΔE 0.02 ± 0.02 eV

# CC=O.Cl
→ CC(O)Cl: activation energy 0.97 ± 0.01 eV, ΔE -0.50 ± 0.01 eV  (addition)
→ CC(=O)Cl.[H][H]: activation energy 2.37 ± 0.01 eV, ΔE 0.28 ± 0.01 eV
→ C.O=CCl: activation energy 2.55 ± 0.01 eV, ΔE -0.05 ± 0.01 eV

# CC(=O)B(O)O.Cl
→ CC(=[OH+])[B-](O)(O)Cl: activation energy 0.24 ± 0.02 eV, ΔE 0.00 ± 0.02 eV  (addition)
→ C.OB(O)Cl.[C-]#[O+]: activation energy 2.01 ± 0.02 eV, ΔE -0.87 ± 0.02 eV  (loss of methane)
→ CCl.O[B-](O)=C=[OH+]: activation energy 4.74 ± 0.02 eV, ΔE 3.10 ± 0.02 eV

# C#N.CC(C)(C)CC=O
→ CC(C)(C)/C=C\OC=N: activation energy 1.74 ± 0.03 eV, ΔE -0.04 ± 0.03 eV  (addition)
→ [C-]#[N+]C(O)CC(C)(C)C: activation energy 1.94 ± 0.03 eV, ΔE 0.10 ± 0.03 eV  (addition)
→ CC(C)(C)CC(=O)C=N: activation energy 3.10 ± 0.03 eV, ΔE -0.57 ± 0.03 eV  (addition)
→ CC(C)(C)C1CN=CO1: activation energy 3.12 ± 0.03 eV, ΔE -0.80 ± 0.03 eV
→ CC(C)(C)C/C=N\C=O: activation energy 3.56 ± 0.03 eV, ΔE -0.52 ± 0.03 eV
→ CC1(C)CN=CC(O)C1: activation energy 3.63 ± 0.03 eV, ΔE -0.59 ± 0.03 eV
→ CC(C)(C)C(C=N)C=O: activation energy 3.96 ± 0.03 eV, ΔE -0.30 ± 0.03 eV  (addition)
→ CC(C)(CC=N)CC=O: activation energy 4.19 ± 0.03 eV, ΔE -0.33 ± 0.03 eV  (addition)